Loss of propene, calculated (electronic energies, gas phase; products apart; closed-shell steps only; machine-learned potential, ±0.6 kcal/mol)

(barrier, reaction energy; kcal/mol)
CCC(=C=NNO)C(C)C>>C=CC.CCC#CNNO  66.2  42.0
C=C(C)C1(C)CN1>>C=CC.CC1=NC1  104.2  29.6
CC(C)C(C)C#CCCl>>C=CC.CC=C=CCCl  62.4  24.3
C=CCN1NC1Cl>>C=CC.ClC1=NN1  62.0  31.0
C=C(C)C1(OC)C=CNC1>>C=CC.COC1=CC=NC1  68.7  11.3
C/C=C/O/C(N)=N\C>>C=CC.C=NC(N)=O  62.0  -1.8
C=C=C(CC)SC(C)C>>C=CC.C=CC(=S)CC  45.7  8.9
C=CCN1NC1Cl>>C=CC.ClC1N=N1  42.4  12.1
C=CCC(S)(C=S)CF>>C=CC.FCC(=S)C=S  39.6  22.0